[1,3] shift of a group: 15 computed examples (gas phase, no zero-point energy; closed-shell steps only; machine-learned potential)

reaction energy, barrier in kcal/mol
CC(=O)[S+](C)CN | C[NH2+]CSC(C)=O | -20.6 ± 0.5 | 51.0 ± 0.5
CCSC(=O)C(C)(C)C#N | CCOC(=S)C(C)(C)C#N | +12.0 ± 0.7 | 62.4 ± 0.7
CC(=C=O)N(C)OCS | C/N=C(/C)C(=O)OCS | -62.1 ± 0.6 | 27.1 ± 0.6
O=C(Br)SC#CBr | O=C(Br)C(Br)=C=S | -20.3 ± 0.5 | 47.0 ± 0.6
C/C(F)=C(\F)[C@@H]1C[C@H]1C | C[C@H]1C=C(F)[C@](C)(F)C1 | -26.6 ± 0.6 | 57.6 ± 2.1
[SiH3]C/C=C/CCl | C=CC(Cl)C[SiH3] | +1.1 ± 0.4 | 43.6 ± 0.4
CB(C)C1(N=S)NOCCS1 | CB(C)/C1=N\SSCCON1 | +4.3 ± 2.1 | 33.4 ± 2.1
C/C=C1\N(O)C1(N)Br | C[C@@H](O)C1=N[C@]1(N)Br | -40.1 ± 0.6 | 48.3 ± 2.1
BC1(C=N)CO1 | BN/C=C1/CO1 | -22.5 ± 0.4 | 22.3 ± 0.4
C[Si](C)(Cl)CC(N)=O | C=C(N)O[Si](C)(C)Cl | +1.5 ± 0.6 | 31.8 ± 0.6
C=CC([N+](=O)[O-])S(C)=O | C=CC(N=O)S(C)(=O)=O | -17.0 ± 0.6 | 64.1 ± 0.6
[SiH3]C/C=C/S | C=CC([SiH3])S | +2.1 ± 0.3 | 48.1 ± 0.4
FCC1=C=CCCC1Cl | FCC1=CCCC=C1Cl | -41.5 ± 0.6 | 49.4 ± 2.1
S=C1CCC12CC2 | C1CC2=C(CC2)S1 | -6.3 ± 0.5 | 45.2 ± 2.1
FC(F)(F)O/C=C/C[SiH3] | C=CC([SiH3])OC(F)(F)F | +4.8 ± 0.6 | 67.9 ± 0.6